[R]CC(=O)F with hydroxyborane ([2+2] cycloaddition): computed barriers for 6 substituents R (electronic energies, gas phase; relative to separate molecules; lowest routes found; machine-learned potential, ±0.6 kcal/mol)

R = bromo: BO.O=C(F)CBr → FC1(CBr)O[BH2-][OH+]1

barrier, reaction energy (kcal/mol)
R = bromo, 20.4, +8.5
R = chloro, 20.5, +8.6
R = dimethylamino, 21.6, +10.6
R = fluoro, 22.6, +10.5
R = difluoromethyl, 23.2, +14.6
R = trifluoromethoxy, 26.5, +17.8